Computed reactions, easiest found (electronic energies, gas phase; reactants and products apart; closed-shell steps only)

product, barrier, reaction energy (eV)

**C/C(=C\N)SN(O)C(C)Cl**
CC(=S)CN.CC(Cl)N=O	1.73 ± 0.03	+1.06 ± 0.03
C/C(S)=C\N.CC(Cl)N=O	2.25 ± 0.03	+0.97 ± 0.03

**BrC1=CNO1.C1=NC23C=[PH]2N3S1**
Br[C@]12ON[C@H]1[C@@H]1PN3S[C@H]2N=C13	1.21 ± 0.04	-0.76 ± 0.04

**N/C=C(/C=N/O)N=S**
N=CC(/C=N/O)=N\S	0.21 ± 0.02	-0.10 ± 0.03
N#C/C(=C/N)N=S.O	2.69 ± 0.09	-1.18 ± 0.09
N/C=C(/CN=O)N=S	3.25 ± 0.09	+0.84 ± 0.09

**CC1=CN[C@H](O)[C@H]1C=O**
C[C@]12C=N[C@H](O)[C@H]1[C@H]2O	1.75 ± 0.03	+0.62 ± 0.03
C/C(=C/N)C(C=O)C=O	1.77 ± 0.03	+0.36 ± 0.03
CC(=C/NC=O)/C=C/O	1.86 ± 0.03	-0.08 ± 0.03
CC(C=N)C(C=O)C=O	2.07 ± 0.03	+0.31 ± 0.03
Cc1c[nH]cc1C=O.O	2.13 ± 0.03	-0.52 ± 0.03
CC1=CN=CC1C=O.O	2.46 ± 0.03	+0.48 ± 0.03
C=C1[C@@H]2[C@H](O)[C@H]1N[C@@H]2O	2.85 ± 0.03	+1.37 ± 0.03

**N#CC12CC1=C2Cl**
C=C1C(Cl)=C1C#N	1.55 ± 0.02	-0.83 ± 0.02
N#CC1=C(Cl)C=C1	2.04 ± 0.02	-0.79 ± 0.02

**C[C@H]1CC[C@@H](C)NO1**
CC1CCC(C)[NH+]1[O-]	2.65 ± 0.09	+0.56 ± 0.02
C=CCCC(C)ON	3.17 ± 0.02	+0.84 ± 0.02
C[C@H]1CC[C@](C)(N)O1	3.39 ± 0.02	-1.67 ± 0.02
CN[C@@H]1CC[C@H](C)O1	3.59 ± 0.03	-1.14 ± 0.02

**N/N=C(/Cl)CNO**
N/[NH+]=C(/Cl)CN[O-]	2.08 ± 0.02	+2.04 ± 0.09
C=C(Cl)N=N.NO	2.23 ± 0.02	+1.22 ± 0.02
C=N.N/N=C(\O)Cl	2.81 ± 0.09	-0.70 ± 0.02

**OC#CCC1COC1**
O=C=CCC1COC1	2.67 ± 0.01	-1.26 ± 0.01
OC1=CC[C@H]2CO[C@@H]12	2.68 ± 0.09	-1.89 ± 0.01
C=CCC#CO.C=O	2.97 ± 0.01	+0.42 ± 0.01
OC#CC[C-]1C[OH+]C1	3.90 ± 0.01	+3.80 ± 0.02